Calculated barriers (electronic energies, gas phase; machine-learned potential, ±0.6 kcal/mol)

From CC[C@H](N)[C@H](N)CC(C)=O

| product | barrier (kcal/mol) | kind |
|---|---|---|
| CC[C@@H]1N[C@](C)(O)C[C@H]1N | 32.3 |  |
| CC[C@H](N)[C@H](N)/C=C(/C)O | 71.2 | [1,3] hydrogen shift |
| CC[C@H](NC(C)=O)[C@@H](C)N | 76.6 |  |
| CC(=O)/C=C/N.CCCN | 90.8 |  |
| C=C=O.CC[C@H](N)[C@@H](C)N | 93.9 | loss of ketene |
| C.CC[C@H](N)[C@H](N)C=C=O | 94.8 | loss of methane |

* * *

From CC(O)NOC(=O)F

| product | barrier (kcal/mol) | kind |
|---|---|---|
| CC(=N)O.O=C(O)F | 38.1 |  |
| C[C@H]1NO[C@](O)(F)O1 | 44.3 |  |
| C[C@H]1NO[C@@](O)(F)O1 | 44.9 |  |
| CC=O.NOC(=O)F | 48.5 | loss of acetaldehyde |
| C/C=N/OC(=O)F.O | 55.1 | loss of water |
| CC(O)N=O.O[C]F | 89.1 |  |

* * *

From C[C@H]1N(C)[C@]1(O)N=O

| product | barrier (kcal/mol) | kind |
|---|---|---|
| C=NC(C)/C(O)=N\O | 22.8 |  |
| CNC(C)C(=O)N=O | 42.9 |  |
| C=NC(C)/C(O)=N/O | 49.3 |  |

* * *

From CCC#C/C=C(\C)C(C)N

| product | barrier (kcal/mol) | kind |
|---|---|---|
| C=C(C=C=CCC)C(C)N | 53.5 | [1,5] hydrogen shift |